Computed reactions, easiest found (electronic energies, gas phase; reactants and products apart; from a machine-learned potential)

reaction, barrier, reaction energy (kJ/mol)
CON1CC1=S.CS/N=C/N=O >> CON1CC12ON=CN(SC)S2  71 ± 9  -144 ± 9
CC1(F)CCSN1N >> CC1=CCSN1N.F  176 ± 2  70 ± 2
CC1(F)CCSN1N >> CC1(F)CC[NH2+]N1[S-]  225 ± 9  100 ± 2
C=CSCC(=C)O >> C=C(O)CCC=S  104 ± 2  -8 ± 2
C=CSCC(=C)O >> CC1CC(=O)CS1  172 ± 2  -125 ± 2
C=CSCC(=C)O >> C=C1CSC(C)O1  228 ± 2  -48 ± 2
C=CSCC(=C)O >> OC1=CSCCC1  284 ± 2  -85 ± 2
C=CSCC(=C)O >> C=C=CSC=C.O  347 ± 2  128 ± 2
C=CSCC(=C)O >> C=C=O.C=CSC  398 ± 2  67 ± 2